Retro-[2+2] cycloaddition, calculated barrier and reaction energy (electronic energies, gas phase; products apart; closed-shell steps only)

(barrier, reaction energy; kJ/mol)
- N=C1OC(=S)C1([SiH3])CN → N=C=O.NCC([SiH3])=C=S: 179 ± 3, 13 ± 3
- C[C@@H]1C[C@@H]2OC(=O)[C@]12Br → CC1CC=C1Br.O=C=O: 184 ± 3, -51 ± 3
- CC/C(C)=N/C1(SN)CCO1 → C=C(/N=C(\C)CC)SN.C=O: 185 ± 3, 66 ± 3
- O=C1N=C(CBr)C1F → N#CCBr.O=C=CF: 191 ± 2, 104 ± 2
- CN(S)C1(Br)CCO1 → C=C(Br)N(C)S.C=O: 208 ± 2, 99 ± 2
- CC[C@@H]1O[C@@H](F)[C@@]1(C)CC → CC/C=C(\C)CC.O=CF: 226 ± 3, 14 ± 3
- OC1COC1(F)F → C=CO.O=C(F)F: 246 ± 2, 0 ± 2
- CC1=NCC1(C)S → C=C(C)S.CC#N: 255 ± 9, -9 ± 2
- N=C1CC(=O)[SiH2]1 → C=C=O.N=C=[SiH2]: 257 ± 2, 169 ± 2
- CCON1C[C@@H]2OC[C@@]21OC → C=O.CCON1CC=C1OC: 273 ± 9, 52 ± 3
- CC1(C)SC(CS)C1(C)C → CC(C)=C(C)C.S=CCS: 291 ± 9, 126 ± 3
- OC1COC1(F)F → C=O.OC=C(F)F: 346 ± 2, 137 ± 2